Computed reactions and their energies (gas phase, no zero-point energy; reactants and products apart; closed-shell steps only; ±0.7 kcal/mol)

From C=C(c1ccc(Cl)cc1)C1CO1

| product | reaction energy (kcal/mol) | kind |
|---|---|---|
| C=C(CC=O)c1ccc(Cl)cc1 | -22.0 |  |
| C=C(C(C)=O)c1ccc(Cl)cc1 | -28.9 |  |
| C/C(=C\C=O)c1ccc(Cl)cc1 | -26.0 |  |


From CC1=NC(=O)CC1(C)C

| product | reaction energy (kcal/mol) | kind |
|---|---|---|
| CC1=NC(O)=CC1(C)C | 13.1 | [1,3] hydrogen shift |
| C=C(C)CC(=O)/N=C\C | 24.3 |  |
| CC(=N)C(C)(C)C=C=O | 29.8 |  |
| C=C1N=C(O)CC1(C)C | 8.1 | [1,5] hydrogen shift |


From C[C@H](CCF)[C@](N)(S)[C@@H](C)O

| product | reaction energy (kcal/mol) | kind |
|---|---|---|
| CC(O)C(N)=S.CCCCF | 0.7 |  |


From CC#CCC#N.CP(C)C

| product | reaction energy (kcal/mol) | kind |
|---|---|---|
| CC#CC/C(=N/C)P(C)C | 1.7 |  |